Substituent effects on [R]C1=CC(=O)C=CC1=O with hydrogen sulfide (addition), computed (gas phase, no zero-point energy; relative to separate molecules; closed-shell steps only; lowest routes found; machine-learned potential)

R = vinyl: C=CC1=CC(=O)C=CC1=O.S → C=C[C@@H]1C(=O)C=CC(=O)[C@H]1S

| R | barrier (kcal/mol) | reaction energy (kcal/mol) |
|---|---|---|
| dimethylphosphino | 49.0 ± 0.8 | -15.1 ± 0.8 |
| vinyl | 49.4 ± 0.8 | -10.3 ± 0.8 |
| difluoromethyl | 52.4 ± 0.9 | -13.7 ± 0.8 |
| fluoromethyl | 52.5 ± 0.8 | -13.3 ± 0.8 |
| cyclopropyl | 53.2 ± 0.9 | -11.9 ± 0.8 |
| bromo | 53.7 ± 0.8 | -15.3 ± 0.7 |
| cyanomethyl | 54.8 ± 0.9 | -13.3 ± 0.8 |
| methylthio | 55.5 ± 0.8 | -10.5 ± 0.8 |
| trifluoromethoxy | 56.2 ± 2.2 | -13.1 ± 1.0 |